[4+2] cycloaddition, calculated reaction energy (electronic energies, gas phase; relative to separate molecules; from a machine-learned potential, ±0.8 kcal/mol)

reaction energy in kcal/mol
Cc1coc(Br)c1.NNC=C1CC1 → CC1=C[C@]2(Br)O[C@H]1[C@@H](NN)C21CC1: -26.9
C1=C2OCP2S1.OC#C/C=C\O → OC1=C=C[C@H](O)[C@]23OCP2S[C@H]13: -54.8
C#CO/C=N/C.C/C=N/C(F)=S → C/N=C/OC1=CSC(F)=NC1C: -64.2
CC1C=CC=N1.OC1O/C1=C/Cl → C[C@H]1[C@H]2C=CN1[C@H](Cl)[C@@]21O[C@@H]1O: -23.5
C1=C[C@@H]2C[C@H]1N2.c1ccsosc1 → C1=C[C@@H]2SOS[C@H]1[C@H]1[C@@H]2[C@@H]2C[C@H]1N2: -53.8
C=C=NC=O.Cc1ccns1 → C=C1N=CO[C@]2(C)SN=C[C@H]12: -19.0